Lowest calculated barriers found (gas phase, electronic energies; products apart; from a machine-learned potential, ±0.7 kcal/mol)

reaction, reaction energy, barrier (kcal/mol)
C=C(C#CC)C(N)(F)SN>>C=C(C#CC)[C-](N)[S+]=N.F  20.8  31.9